Isomers, calculated energies in kJ/mol (electronic energies, gas phase; best shapes found)

CCCC(=O)CCC=O  0
CCCC1=CCC(O)O1  19 ± 2
C=CC(CCC)OC=O  27 ± 2
CCC/C=C/COC=O  29 ± 2

CC/C(O)=C/C(=O)O  0
CC/C(O)=C\C(=O)O  36 ± 1
CCC(O)=C=C(O)O  224 ± 1

CC1(F)C=CNC1  0
C#CCC(C)(N)F  76 ± 2
C#CC(C)(F)CN  123 ± 2
CC(F)=C=CCN  135 ± 2
CC(=C=CF)CN  139 ± 2
CC1(CN)C=C1F  237 ± 2

C=C/C(C)=C1\C(C=O)=NC1Cl  0
C=C=C(C)/C(=C/Cl)C(=N)C=O  24 ± 3
C=C=C(C)/C(=C\Cl)C(=N)C=O  24 ± 3
C=C=C(C)C1=C(C=O)NC1Cl  71 ± 3

C/N=C/[C@@H]1[C@H](F)N[Si@H]1C  0
CN/C=C(\[SiH2]C)C(=N)F  29 ± 3
C/N=C/C([SiH2]C)C(=N)F  49 ± 3
C/N=C/C([SiH2]C)=C(/N)F  52 ± 3

C[C@@H]1O[C@](C)(Br)[C@H](C)C1=O  0
CC(=O)[C@H](C)C(=O)[C@H](C)Br  10 ± 3
CC1=C(O)[C@H](C)O[C@]1(C)Br  28 ± 3
CC1=C(O)[C@@H](C)[C@@](C)(Br)O1  54 ± 3
C=CC(=O)[C@@H](C)[C@](C)(O)Br  59 ± 3